Calculated reactions (electronic energies, gas phase; relative to separate molecules; closed-shell steps only)

C=C=NC(=C)C#CCO
* C=C=NC(C)=C=C=CO, activation energy 65.6 ± 0.6 kcal/mol  ([1,5] hydrogen shift)
* C=C=NC(=C)/C=C1\CO1, activation energy 80.4 ± 0.6 kcal/mol

* * *

NCC(O)CP
* NC/C=C/P.O, activation energy 67.3 ± 0.4 kcal/mol  (loss of water)
* N/C=C\CP.O, activation energy 76.0 ± 0.4 kcal/mol  (loss of water)
* C=C(O)CP.N, activation energy 77.8 ± 0.4 kcal/mol  (loss of ammonia)
* CP.NCC=O, activation energy 92.6 ± 0.4 kcal/mol
* CN.O=CCP, activation energy 97.2 ± 0.5 kcal/mol  (loss of methylamine)

* * *

CC=C=NC#CBr
* C=CC1=NC/1=C\Br, activation energy 57.4 ± 0.5 kcal/mol
* CC#CN=C=CBr, activation energy 66.3 ± 0.5 kcal/mol  ([1,5] hydrogen shift)
* C#CBr.C=CC#N, activation energy 69.5 ± 0.5 kcal/mol
* C=C/C=N\C#CBr, activation energy 72.6 ± 0.5 kcal/mol  ([1,3] hydrogen shift)

* * *

C[C@](O)(S)C[C@H](O)Br
* CC(=S)CC(O)Br.O, activation energy 36.9 ± 0.6 kcal/mol  (loss of water)
* CC(=O)CC(O)Br.S, activation energy 46.7 ± 0.6 kcal/mol  (loss of hydrogen sulfide)
* CC(O)=S.CC(O)Br, activation energy 74.3 ± 0.6 kcal/mol

* * *

C[C@H]1O[C@@]1(O)CS
* CC(O)C(=O)CS, activation energy 40.9 ± 0.5 kcal/mol
* CC(O)/C(O)=C/S, activation energy 51.5 ± 0.5 kcal/mol
* CC(O)/C(O)=C\S, activation energy 58.9 ± 0.5 kcal/mol
* C=CC(O)(O)CS, activation energy 63.5 ± 0.5 kcal/mol

* * *

C=CCCCS.C=CN(O)CCl
* CC(C/C=C/CCS)N(O)CCl, activation energy 42.2 ± 0.8 kcal/mol  (addition)
* ON(CCl)[C@H]1CCC[C@@H](CS)C1, activation energy 91.0 ± 0.9 kcal/mol

* * *

CC(=O)/C(C)=C(\C)C(C)C
* C=C(O)/C(C)=C(\C)C(C)C, activation energy 68.0 ± 0.4 kcal/mol  ([1,3] hydrogen shift)
* CC(C)[C@H](C)[C@]1(C)CC1=O, activation energy 71.1 ± 0.5 kcal/mol
* C/C=C(/C)C(C)C.C=C=O, activation energy 77.4 ± 0.5 kcal/mol  (loss of ketene)
* C.C=C(C(C)=C=O)C(C)C, activation energy 81.0 ± 0.4 kcal/mol  (loss of methane)

* * *

C=CCCC(C)O
* C[C@H]1CC[C@@H](C)O1, activation energy 54.5 ± 0.3 kcal/mol
* C=CCCC=C.O, activation energy 70.2 ± 0.3 kcal/mol  (loss of water)
* CC1CCCCO1, activation energy 71.2 ± 0.3 kcal/mol
* C.C=CCCC=O, activation energy 91.8 ± 0.3 kcal/mol  (loss of methane)
* C[C@H]1CC[C@@]1(C)O, activation energy 94.2 ± 0.4 kcal/mol
* OC1CCCCC1, activation energy 102.7 ± 0.4 kcal/mol

* * *

O=C=C1BCNC1
* O=C=C1[BH2-]C=[NH+]C1, activation energy 21.4 ± 0.5 kcal/mol  ([1,2] hydrogen shift)
* O=C=C1[BH2-]C[NH+]=C1, activation energy 54.8 ± 0.5 kcal/mol  (hydrogen shift)
* OC1=C2CNCB12, activation energy 99.9 ± 0.5 kcal/mol

* * *

C[C@H](O)[C@H]1CCO[C@@H]1N
* C[C@H](O)[C@H](C=N)CCO, activation energy 57.4 ± 0.6 kcal/mol
* CC(O)/C(=C\N)CCO, activation energy 67.2 ± 0.6 kcal/mol
* CC(O)C1=COCC1.N, activation energy 69.6 ± 0.6 kcal/mol  (loss of ammonia)
* C=C[C@H]1CCO[C@@H]1N.O, activation energy 70.1 ± 0.6 kcal/mol  (loss of water)
* C/C=C1/CCOC1N.O, activation energy 71.6 ± 0.6 kcal/mol  (loss of water)

* * *

C=CC(=N)C(CN)OCC
* CCO[C@H]1CN[C@@H](C)C1=N, activation energy 58.4 ± 0.7 kcal/mol
* C/C=C(/N)C(C=N)OCC, activation energy 64.6 ± 2.1 kcal/mol
* CCO[C@H]1CN[C@H](C)C1=N, activation energy 71.3 ± 0.7 kcal/mol

* * *

C=C=C(C)OCNC
* CC#CC.CNC=O, activation energy 47.0 ± 0.6 kcal/mol
* C=C=C(C)O.C=NC, activation energy 48.0 ± 0.6 kcal/mol
* C=C=C=C.CNCO, activation energy 84.6 ± 0.6 kcal/mol